Calculated reactions, lowest barriers found (gas phase, no zero-point energy; reactants and products apart)

reaction, barrier, reaction energy (eV)
COC1(Cl)C=C(F)C1 >> COC1=CC(F)(Cl)C1  1.45 ± 0.02  -0.23 ± 0.02
COC1(Cl)C=C(F)C1 >> C=C(F)/C=C(/Cl)OC  1.58 ± 0.03  -0.23 ± 0.02
COC1(Cl)C=C(F)C1 >> COC1=CC(F)=C1.Cl  2.09 ± 0.02  2.28 ± 0.02
COC1(Cl)C=C(F)C1 >> C=O.FC1C=C(Cl)C1  2.60 ± 0.02  0.62 ± 0.03
COC1(Cl)C=C(F)C1 >> COC1(F)C=C(Cl)C1  3.14 ± 0.03  -0.19 ± 0.02
COC1(Cl)C=C(F)C1 >> CO.FC1=CC(Cl)=C1  3.53 ± 0.02  2.58 ± 0.02
NCCN=C=C(N)O >> N/C(O)=C1/[N-]CC[NH2+]1  0.61 ± 0.02  0.48 ± 0.02
NCCN=C=C(N)O >> NCC/N=C\C(N)=O  1.22 ± 0.02  -1.83 ± 0.02
NCCN=C=C(N)O >> N.NCCN=C=C=O  1.73 ± 0.02  0.87 ± 0.03
NCCN=C=C(N)O >> CCN.N#CC(N)=O  2.17 ± 0.02  -1.51 ± 0.02
B1CC=NC1.O=B/C=C(/O)Cl >> O=B[C@H]1BCC=NC[C@@]1(O)Cl  0.69 ± 0.03  -0.98 ± 0.03
B1CC=NC1.O=B/C=C(/O)Cl >> Cl.O=C=CB([O-])[N+]1=CCBC1  1.81 ± 0.03  -0.50 ± 0.03
[SiH3]N/C=C1/CCCOC1 >> C=C(/C=N/[SiH3])CCCO  2.22 ± 0.03  0.46 ± 0.03
[SiH3]N/C=C1/CCCOC1 >> C=C(CCC=O)CN[SiH3]  2.54 ± 0.03  0.21 ± 0.03
[SiH3]N/C=C1/CCCOC1 >> N=CC1([SiH3])CCCOC1  2.62 ± 0.03  0.47 ± 0.03
[SiH3]N/C=C1/CCCOC1 >> C=C(C=N)CCCO[SiH3]  2.98 ± 0.04  -0.18 ± 0.03
[SiH3]N/C=C1/CCCOC1 >> [SiH3]/N=C/C1CCCOC1  3.05 ± 0.03  0.05 ± 0.03
[SiH3]N/C=C1/CCCOC1 >> C=CC/C(=C/N[SiH3])CO  3.53 ± 0.03  0.45 ± 0.03
[SiH3]N/C=C1/CCCOC1 >> CCC/C(C=O)=C/N[SiH3]  3.89 ± 0.09  -0.44 ± 0.03